Computed barriers and reaction energies (gas phase, no zero-point energy; machine-learned potential, ±3 kJ/mol)

C=C1C[Si@@H:1]2[CH2:2][C@:3]12C(C)=[O:4] → C=C1C[SiH:1]=[CH:2]/[C:3]1=C(/C)[OH:4] (rearrangement): broken Si1–C3, C2–H5; formed O4–H5; barrier 168 kJ/mol, ΔE = 15 kJ/mol

CC([C@:3]12C[Si@H]1C[C:2]2=[CH2:1])=[O:4] → C/C(=[C:3]1\C[SiH]1C[C:2]#[CH:1])[OH:4] (rearrangement): broken C1–H5, C2–C3; formed O4–H5; barrier 285 kJ/mol, ΔE = 107 kJ/mol